Calculated reactions, lowest barriers found (gas phase, electronic energies; reactants and products apart; closed-shell steps only; machine-learned potential)

reaction, reaction energy, barrier (kJ/mol)
C=C(N)CCN.CC1(F)CP1O -> C[C@](N)(CCN)OP1C[C@@]1(C)F | -71 ± 4 | 59 ± 4
C=C(N)CCN.CC1(F)CP1O -> C[C@@]1(F)CP1OC[C@@H](N)CCN | -28 ± 4 | 248 ± 4
C/C=C\N=S.CCSBr -> CC/C=N\SC(C)SBr | -153 ± 9 | 176 ± 9
C/N=C(\SCCO)C1OC1=O -> C/N=C(/C=O)SCCO.[C-]#[O+] | -61 ± 3 | 127 ± 3
C/N=C(\SCCO)C1OC1=O -> Cn1c(SCCO)coc1=O | -173 ± 3 | 156 ± 3
CNC(NN)OCF -> CN[C-](N[NH3+])OCF | 281 ± 2 | 283 ± 2
CNC1=CCOONC1 -> CN/C(=C/C=O)C[NH2+][O-] | -172 ± 3 | 55 ± 3
C=NCCC(C)(OC)C(C)=S -> C=NCC/C(C)=C(/C)S.C=O | 50 ± 3 | 177 ± 3
C=NCCC(C)(OC)C(C)=S -> C=NCCC(C)(OC)C(=C)S | 17 ± 3 | 246 ± 3
C=NCCC(C)(OC)C(C)=S -> C=NCCC(=C)C(C)=S.CO | 58 ± 3 | 286 ± 3
OC1=CN(C#CBr)C1 -> C=C(O)/C=N/C#CBr | -101 ± 2 | 107 ± 2
OC1=CN(C#CBr)C1 -> BrC#CN1C[C@@H]2O[C@@H]21 | 41 ± 2 | 262 ± 2
CC1(CCl)CCC1=O -> CC1(Cl)CCC(=O)C1 | -92 ± 2 | 230 ± 2
CC1(CCl)CCC1=O -> C=C(C)CCl.C=C=O | 105 ± 2 | 230 ± 2
CC1(CCl)CCC1=O -> C/C(=C/Cl)CCC=O | 10 ± 2 | 318 ± 2
CC1(CCl)CCC1=O -> CC1(CCl)CC=C1O | 54 ± 2 | 338 ± 2
CC1(CCl)CCC1=O -> C[C@@]1(CCl)C[C@H]1C=O | 31 ± 2 | 345 ± 2
CC1(CCl)CCC1=O -> C[C@@]1(CCl)[C@@H]2C[C@@]21O | 162 ± 2 | 402 ± 2
CC1(CCl)CCC1=O -> CCC(=O)/C(C)=C/Cl | -20 ± 2 | 406 ± 2